Calculated reactions, lowest barriers found (electronic energies, gas phase; products apart; closed-shell steps only; machine-learned potential)

product, barrier, reaction energy (kcal/mol)

From CCCC(C/C=C/Br)NC=O
CCCC(C/C=C/Br)/N=C/O	52.5 ± 0.8	11.0 ± 0.8  ([1,3] hydrogen shift)
C=CCBr.CCC/C=N/C=O	61.2 ± 0.8	31.1 ± 0.8
CCC[C@@H]1CC[C@@H](Br)OC=N1	67.1 ± 0.8	7.0 ± 0.8
CCC[C@@H]1C[C@H](CBr)N1C=O	78.5 ± 0.8	3.7 ± 0.8
C/C=C/Br.CCC/C=N/C=O	97.3 ± 0.8	30.8 ± 0.8
CCC.O=C/N=C/C/C=C/Br	101.0 ± 0.8	31.7 ± 0.8
CCCC(=N)C/C=C/Br.[CH]O	108.4 ± 0.8	95.4 ± 0.8

From O=C1CC=CCON1
OC1=NOCC=CC1	45.3 ± 0.6	7.9 ± 0.6  ([1,3] hydrogen shift)
N=C(O)C/C=C\C=O	56.8 ± 0.6	-28.6 ± 0.6
C=CCCC(=O)N=O	63.1 ± 0.7	29.5 ± 2.1
C=CCCON=C=O	68.3 ± 0.6	23.9 ± 0.6

From CO[C@@H](N=C=S)[C@H](O)F
COC(C=O)N=C=S.F	50.5 ± 0.6	14.5 ± 0.6  (loss of hydrogen fluoride)
C=O.OC(F)/C=N/C=S	61.8 ± 0.6	32.1 ± 0.6  (loss of formaldehyde)

From SC=C=C=C1CO1
C=C([O-])C#CC=[SH+]	26.2 ± 2.1	3.6 ± 2.1  (ring opening)
S=CC#CC1CO1	45.1 ± 0.5	-15.9 ± 0.5  ([1,5] hydrogen shift)
S=CC=C=C1CO1	49.6 ± 0.6	-10.1 ± 0.5  ([1,3] hydrogen shift)
C1=C(/C=C2/CO2)S1	51.1 ± 2.1	4.1 ± 0.5